Calculated reaction path (gas phase, no zero-point energy; ±3 kJ/mol)

C=CCC(=[NH2+])Cc1ccc(F)cc1 → C=CC.[NH+]#CCc1ccc(F)cc1 (loss of propene)

Start (Å)
C -0.7 -0.2 1.0
C -0.4 -1.2 -0.1
N -0.3 1.0 0.8
C -1.4 -0.7 2.2
C -1.9 0.4 3.0
C -1.3 0.9 4.1
C 0.5 -0.6 -1.3
C -0.2 0.0 -2.3
C 0.6 0.6 -3.4
C 2.0 0.5 -3.3
F 2.7 1.0 -4.3
C 2.6 -0.2 -2.2
C 1.8 -0.7 -1.2
H 0.1 -2.1 0.3
H -1.4 -1.6 -0.5
H -0.5 1.6 1.6
H 0.2 1.3 0.0
H -0.6 -1.3 2.7
H -2.2 -1.4 1.9
H -2.9 0.9 2.7
H -0.3 0.5 4.4
H -1.7 1.7 4.7
H -1.2 0.1 -2.4
H 0.1 1.1 -4.2
H 3.7 -0.3 -2.2
H 2.3 -1.3 -0.4

Saddle point (Å), 225 kJ/mol above the start
C -0.2 0.0 0.9
C -0.4 -1.0 -0.2
N 0.3 1.0 1.3
C -1.2 -1.1 2.5
C -1.9 0.0 2.9
C -1.3 1.1 3.8
C 0.4 -0.5 -1.4
C -0.3 0.2 -2.4
C 0.4 0.6 -3.5
C 1.8 0.4 -3.5
F 2.5 0.8 -4.6
C 2.5 -0.3 -2.5
C 1.7 -0.8 -1.5
H -0.1 -1.9 0.2
H -1.5 -1.1 -0.4
H -0.9 1.9 3.1
H 0.9 1.7 0.8
H -0.2 -1.3 3.0
H -1.7 -1.9 2.0
H -2.9 0.2 2.5
H -0.4 0.7 4.3
H -2.0 1.5 4.4
H -1.3 0.4 -2.3
H -0.0 1.2 -4.3
H 3.5 -0.5 -2.6
H 2.2 -1.3 -0.7

Product (Å), +180 kJ/mol from the start
C 0.2 0.4 0.8
C -0.1 -0.7 -0.2
N 0.5 1.2 1.4
C -1.6 -1.3 2.7
C -2.2 -0.1 2.9
C -1.7 1.0 3.8
C 0.6 -0.4 -1.5
C -0.0 0.3 -2.5
C 0.6 0.5 -3.7
C 1.9 0.2 -3.8
F 2.6 0.4 -5.0
C 2.6 -0.5 -2.8
C 2.0 -0.7 -1.6
H 0.2 -1.6 0.3
H -1.2 -0.7 -0.3
H -1.6 1.9 3.2
H 0.8 2.0 2.1
H -0.7 -1.5 3.3
H -2.0 -2.1 2.1
H -3.1 0.1 2.4
H -0.7 0.8 4.2
H -2.4 1.2 4.6
H -1.1 0.5 -2.4
H 0.1 1.0 -4.5
H 3.7 -0.7 -3.0
H 2.5 -1.3 -0.8

Changing bonds at start, saddle and product (Å; atoms numbered as listed): C1–C4 1.49, 2.15, 3.12; N3–H16 1.02, 2.33, 2.90; C6–H16 2.73, 1.10, 1.09


CN1OCOCC1(C)C → CNC(C)(C)COC=O

Start (Å)
C -0.8 -0.8 -1.8
N -0.4 -0.8 -0.5
O 0.9 -1.5 -0.6
C 1.3 -1.8 0.7
O 1.6 -0.7 1.5
C 0.5 0.1 1.6
C -0.1 0.5 0.2
C -1.5 1.2 0.4
C 0.8 1.4 -0.6
H -0.1 -0.2 -2.5
H -1.0 -1.8 -2.2
H -1.8 -0.3 -1.8
H 0.6 -2.4 1.2
H 2.3 -2.4 0.6
H -0.3 -0.4 2.1
H 0.7 1.0 2.1
H -1.9 1.6 -0.5
H -2.2 0.5 0.8
H -1.3 2.0 1.1
H 1.0 2.3 0.0
H 0.4 1.7 -1.5
H 1.8 0.9 -0.7

Saddle point (Å), 236 kJ/mol above the start
C -1.0 -0.7 -1.8
N -0.8 -0.8 -0.4
O 2.4 -1.6 -0.7
C 1.9 -1.7 0.5
O 1.8 -0.5 1.2
C 0.5 -0.0 1.5
C -0.3 0.4 0.2
C -1.6 1.1 0.7
C 0.5 1.3 -0.6
H -0.1 -0.6 -2.4
H -1.5 -1.6 -2.2
H -1.6 0.2 -2.1
H 0.9 -2.2 0.4
H 2.6 -2.3 1.1
H -0.1 -0.8 2.0
H 0.6 0.8 2.1
H -2.2 1.4 -0.1
H -2.1 0.5 1.4
H -1.3 2.1 1.3
H 0.9 2.2 -0.0
H -0.1 1.8 -1.4
H 1.4 0.8 -1.1

Product (Å), -148 kJ/mol from the start
C -0.3 -0.9 -1.9
N -0.9 -0.6 -0.6
O 2.9 -2.2 -0.4
C 2.1 -1.7 0.3
O 1.9 -0.4 0.4
C 0.7 0.1 1.1
C -0.4 0.5 0.2
C -1.5 0.9 1.2
C 0.0 1.7 -0.6
H 0.8 -1.0 -1.8
H -0.8 -1.8 -2.3
H -0.5 -0.1 -2.6
H -1.1 -1.4 -0.0
H 1.4 -2.3 1.0
H 0.4 -0.7 1.8
H 1.1 0.9 1.7
H -2.4 1.3 0.6
H -1.9 0.1 1.8
H -1.2 1.7 1.9
H 0.3 2.5 0.0
H -0.8 2.0 -1.3
H 0.9 1.4 -1.2

Bond lengths, start to saddle to product (Å; atoms in order): N2–O3 1.45, 3.30, 4.19; C4–H13 1.10, 1.11, 3.18; N2–H13 2.46, 2.34, 1.01


CC(=N)N1PCC1=O → C=P.CC(=N)N=C=O (retro-[2+2] cycloaddition)

Start (Å)
C 0.9 -0.0 -1.9
C 0.2 0.8 -0.9
N -0.2 2.0 -1.0
N -0.1 0.1 0.3
P 0.4 -1.5 0.8
C -0.5 -0.8 2.3
C -0.8 0.5 1.5
O -1.3 1.5 1.7
H 1.1 0.6 -2.8
H 0.3 -0.9 -2.2
H 1.9 -0.3 -1.5
H 0.0 2.4 -1.9
H -0.7 -2.2 0.3
H -1.5 -1.3 2.5
H 0.1 -0.6 3.1

Saddle point (Å), 222 kJ/mol above the start
C 0.8 0.1 -2.1
C 0.1 0.9 -1.0
N -0.4 2.1 -1.1
N -0.0 0.1 0.2
P 0.5 -1.7 1.3
C -0.4 -1.2 2.6
C -0.6 0.7 1.2
O -1.0 1.5 1.8
H 0.9 0.7 -3.0
H 0.2 -0.8 -2.3
H 1.7 -0.2 -1.8
H -0.2 2.5 -2.0
H -0.5 -2.4 0.5
H -1.5 -1.3 2.6
H 0.1 -0.8 3.4

Product (Å), +104 kJ/mol from the start
C 0.7 0.3 -2.3
C 0.0 1.2 -1.3
N -0.4 2.4 -1.5
N -0.2 0.6 -0.1
P 0.7 -2.2 1.7
C -0.2 -1.7 3.0
C -0.7 1.0 0.9
O -1.2 1.3 1.9
H 0.8 0.8 -3.3
H 0.1 -0.6 -2.5
H 1.6 -0.0 -1.9
H -0.1 2.7 -2.4
H -0.3 -2.7 0.9
H -1.3 -1.8 3.0
H 0.3 -1.3 3.9

Bond lengths, start to saddle to product (Å; atoms in order): N4–P5 1.76, 2.20, 3.46; C6–C7 1.53, 2.27, 3.47